Computed barriers for different R in [R]COP(=O)(O)OP(=O)(O)O ([1,5] hydrogen shift) (gas phase, no zero-point energy; lowest routes found; ±0.9 kcal/mol)

R = acetyl: CC(=O)COP(=O)(O)OP(=O)(O)O → CC(=O)CO[P+](O)(O)OP(=O)([O-])O

| R | barrier (kcal/mol) | reaction energy (kcal/mol) |
|---|---|---|
| oxiranyl | 10 | 9 |
| acetyl | 16 | 15 |
| allyl | 11 | 10 |
| cyanomethyl | 11 | 11 |
| methoxy | 14 | 10 |